Calculated reactions, lowest barriers found (gas phase, no zero-point energy; products apart; machine-learned potential)

From O=C(O)CCC(=O)C(=O)CS

| product | barrier (kcal/mol) | reaction energy (kcal/mol) |
|---|---|---|
| O=C(O)CCC1(O)SCC1=O | 37 ± 1 | 6 ± 1 |
| O=C1CC=C(O)OC1(O)CS | 46 ± 1 | 19 ± 1 |
| O=C(CS)C1=CCC(O)(O)O1 | 48 ± 1 | 17 ± 1 |
| C=S.O=CC(=O)CCC(=O)O | 75 ± 2 | 33 ± 1 |
| O=C(CS)C(=O)CC=C(O)O | 76 ± 1 | 25 ± 1 |
| CCC(=O)C(=O)CS.O=C=O | 79 ± 1 | -4 ± 1 |
| O.O=C=CCC(=O)C(=O)CS | 84 ± 1 | 40 ± 1 |